Loss of propene, calculated (gas phase, electronic energies; products apart; closed-shell steps only; machine-learned potential, ±0.03 eV)

barrier, reaction energy in eV
C#CC(C)(Cl)OCCC>>C#CC(C)(O)Cl.C=CC  2.92  +0.72
CC(C)OC(C)(C)C(C)(F)F>>C=CC.CC(C)(O)C(C)(F)F  2.87  +0.70
CC(C)S/C=C(/N)Br>>C=CC.NC(Br)C=S  2.31  +0.96
C=C(/C(Cl)=N\CC)C(C)C>>C=C=C(Cl)NCC.C=CC  3.15  +2.01
CCCCB(OCC)C(C)=O>>C=CC.CCOB(C)C(C)=O  4.56  +0.87
C/C(=C\Cl)COC(C)C>>C/C(=C\Cl)CO.C=CC  3.02  +0.82
C=C(PF)C(C)CCC>>C/C=C(\C)PF.C=CC  2.52  +0.96
C=CCC(C)(C#CCC)CC>>C/C=C(\C)C#CCC.C=CC  2.54  +0.87
C=CCN(C)OC(F)CF>>C=CC.C=NOC(F)CF  2.15  +0.43
C=CCC(C)(C#CCC)CC>>C=C(C#CCC)CC.C=CC  2.51  +0.92